Easiest reactions found, calculated (electronic energies, gas phase; products apart, ions in contact; closed-shell steps only)

S=C/C(S)=N/CCl
- C=NC(=S)C=S.Cl: ΔE = +0.78 ± 0.02 eV; barrier 1.10 ± 0.02 eV  (loss of hydrogen chloride)
- S=C1C(S)N1CCl: ΔE = +0.92 ± 0.02 eV; barrier 1.41 ± 0.02 eV
- SC1S/C1=N\CCl: ΔE = +0.42 ± 0.02 eV; barrier 1.42 ± 0.02 eV
- SC1=CSN1CCl: ΔE = +0.84 ± 0.02 eV; barrier 1.86 ± 0.09 eV  (ring closure (ring of 4))
- S=CC(=S)/N=C/Cl.[H][H]: ΔE = +1.47 ± 0.02 eV; barrier 2.47 ± 0.02 eV  (loss of hydrogen)
- [S-]C(=C=[SH+])NCCl: ΔE = +1.48 ± 0.02 eV; barrier 2.53 ± 0.02 eV
CO[C@H](C)[C@H]1N=CO[C@@H]1C
- CC/C(=N\C=O)C(C)OC: ΔE = +0.27 ± 0.03 eV; barrier 2.78 ± 0.03 eV
- C=C[C@H](NC=O)[C@@H](C)OC: ΔE = +0.18 ± 0.03 eV; barrier 3.51 ± 0.03 eV
C/N=C(\N)[O-]
- C/N=C(\[NH-])O: ΔE = +0.37 ± 0.02 eV; barrier 1.53 ± 0.02 eV  ([1,3] hydrogen shift)
- C=N[C-]=O.N: ΔE = +1.49 ± 0.02 eV; barrier 1.90 ± 0.02 eV  (loss of ammonia)
C/C=N/N(C)C=S
- C/N=C/S.CC#N: ΔE = -0.20 ± 0.02 eV; barrier 2.57 ± 0.09 eV
- C=CNN(C)C=S: ΔE = +0.42 ± 0.02 eV; barrier 3.27 ± 0.02 eV  ([1,3] hydrogen shift)
O=C(O)CP
- OC1(O)CP1: ΔE = +1.31 ± 0.02 eV; barrier 2.31 ± 0.02 eV
- C=C(O)OP: ΔE = +1.06 ± 0.02 eV; barrier 2.81 ± 0.02 eV  ([1,3] shift of a group)
- O.O=C1CP1: ΔE = +1.98 ± 0.02 eV; barrier 2.82 ± 0.02 eV  (loss of water)
- OC(O)=CP: ΔE = +0.89 ± 0.02 eV; barrier 3.08 ± 0.02 eV  ([1,3] hydrogen shift)
- CP.O=C=O: ΔE = -0.23 ± 0.02 eV; barrier 3.15 ± 0.02 eV  (loss of carbon dioxide)
- C=C=O.OP: ΔE = +1.50 ± 0.02 eV; barrier 3.18 ± 0.02 eV  (loss of ketene)
- O.O=C=CP: ΔE = +1.45 ± 0.02 eV; barrier 3.29 ± 0.02 eV  (loss of water)
- C=P.O=CO: ΔE = +1.33 ± 0.02 eV; barrier 4.03 ± 0.02 eV  (loss of formic acid)
- O=CCPO: ΔE = +0.29 ± 0.02 eV; barrier 4.13 ± 0.02 eV
CC(=O)OPCCN
- CC(=O)NCCPO: ΔE = -0.24 ± 0.02 eV; barrier 1.46 ± 0.02 eV
- CC(=O)O.NCC=P: ΔE = +1.30 ± 0.02 eV; barrier 2.01 ± 0.02 eV  (loss of acetic acid)
- C=C=O.NCCPO: ΔE = +1.62 ± 0.02 eV; barrier 3.21 ± 0.02 eV  (loss of ketene)
- C[C@]1(O)OPC[C@@H]1N: ΔE = +0.10 ± 0.02 eV; barrier 3.73 ± 0.02 eV
- C=N.CPOC(C)=O: ΔE = +0.91 ± 0.02 eV; barrier 4.55 ± 0.02 eV
CC(C)=CC#CC(=O)O
- C#CC=C(C)C.O=C=O: ΔE = -0.27 ± 0.02 eV; barrier 2.66 ± 0.02 eV  (loss of carbon dioxide)
- C=C(C)C=C=CC(=O)O: ΔE = -0.09 ± 0.02 eV; barrier 3.50 ± 0.02 eV  ([1,5] hydrogen shift)
C=C1OC1[SiH3]
- O=C1CC1[SiH3]: ΔE = -0.60 ± 0.02 eV; barrier 1.19 ± 0.09 eV  ([1,3] shift of a group)
- CC1=[O+]C1[SiH2-]: ΔE = +1.93 ± 0.09 eV; barrier 2.43 ± 0.02 eV  ([1,4] hydrogen shift)
- C=C(O)C=[SiH2]: ΔE = -0.39 ± 0.02 eV; barrier 2.64 ± 0.02 eV
- C#CC(O)[SiH3]: ΔE = -0.06 ± 0.02 eV; barrier 3.30 ± 0.02 eV